Isomers, calculated energies in kcal/mol (gas phase, electronic energies; best shapes found; from a machine-learned potential, ±0.6 kcal/mol)

isomer,energy
CC1=C=C(Cl)CC(C)N1,0.0
C[C@@H]1CC(Cl)=C2C[C@@H]2N1,0.1
CC1=C2[C@@H]([C@H](C)N1)[C@@H]2Cl,11.2
CC1=[C-]C(Cl)=CC(C)[NH2+]1,30.2
C=C1[C-]=C(Cl)CC(C)[NH2+]1,33.4

---

isomer,energy
C=C(Cl)C(=S)OC,0.0
C=C(OC)C(=S)Cl,9.7
C=C1SC1(Cl)OC,21.1
COC1(Cl)CC1=S,32.3
CO[C@@H]1C(=S)[C@@H]1Cl,38.9